Computed reactions, easiest found (gas phase, electronic energies; reactants and products apart; closed-shell steps only; ±0.6 kcal/mol)

# C=C/C=C/SN.NC1=CC(N)O1
* C=CC[C@@H](SN)[C@@H]1C(=N)O[C@H]1N, Ea = 27.2 kcal/mol, reaction energy -35.7 kcal/mol  (addition)
# C=C[N+](C)(C)[BH-](C)C
* C=[N+](C)C(C)[BH-](C)C, Ea = 66.6 kcal/mol, reaction energy 22.3 kcal/mol
* C=CC.CBN(C)C, Ea = 74.9 kcal/mol, reaction energy -12.3 kcal/mol  (loss of propene)
* C.C=CN(C)B(C)C, Ea = 76.2 kcal/mol, reaction energy -28.9 kcal/mol  (loss of methane)
* C.C=C[N+]1(C)C[BH-]1C, Ea = 79.9 kcal/mol, reaction energy 15.6 kcal/mol  (loss of methane)
# ClCSC1=CNO1.FC1=NC1(F)Br
* F[C@@H]1N([C@@]2(SCCl)C=NO2)[C@@]1(F)Br, Ea = 33.6 kcal/mol, reaction energy -40.1 kcal/mol  (addition)
# C=C=C(/C=C\CF)CN
* C#CC(=C)/C=C\CF.N, Ea = 53.6 kcal/mol, reaction energy 14.7 kcal/mol  (loss of ammonia)
* C=C/C=C(/CN)C(=C)F, Ea = 54.2 kcal/mol, reaction energy -17.1 kcal/mol  ([1,5] shift of a group)
* C=C=C=CCCF.C=N, Ea = 57.3 kcal/mol, reaction energy 30.8 kcal/mol